Calculated start, saddle point and product (gas phase, no zero-point energy; ±0.7 kcal/mol)

C#C[SiH](N)/N=C1/CC1=S → C#C/[Si](N)=N\C1=C(S)C1 ([1,5] hydrogen shift)

Start (Å)
C -1.832 -2.107 0.161
C -0.906 -1.605 -0.437
Si 0.506 -0.786 -1.241
N 0.013 -0.414 -2.821
N 1.006 0.643 -0.373
C 0.649 1.010 0.770
C 0.796 2.076 1.806
C -0.076 0.861 2.017
S -1.028 0.092 3.047
H -2.641 -2.548 0.692
H 1.697 -1.642 -1.243
H -0.959 -0.243 -3.008
H 0.609 0.089 -3.456
H 1.718 2.138 2.376
H 0.294 3.024 1.638

Saddle point (Å), 23.0 kcal/mol above the start
C -2.904 -1.383 -0.755
C -1.749 -1.045 -0.899
Si -0.040 -0.460 -0.949
N 0.699 -1.100 -2.305
N 0.423 1.064 -0.485
C 0.287 1.514 0.732
C 1.138 2.124 1.790
C 0.204 0.925 1.969
S 0.301 -0.718 2.200
H -3.919 -1.674 -0.628
H 0.508 -1.020 0.699
H 0.261 -1.794 -2.884
H 1.642 -0.881 -2.572
H 2.220 2.005 1.745
H 0.779 3.026 2.268

Product (Å), 14.2 kcal/mol from the start
C -2.895 -1.262 -1.179
C -1.780 -0.816 -1.345
Si -0.126 -0.123 -1.482
N 0.383 -0.200 -3.063
N 0.794 0.499 -0.368
C 0.787 0.726 0.960
C 1.191 1.741 1.995
C 0.693 0.331 2.198
S 0.486 -0.857 3.431
H -3.874 -1.654 -1.032
H 0.320 -1.901 2.610
H -0.186 -0.574 -3.802
H 1.280 0.141 -3.359
H 2.248 1.961 2.151
H 0.527 2.575 2.214

Changing bonds at start, saddle and product (Å; atoms numbered as listed): Si3–H11 1.47, 1.82, 4.48; S9–H11 5.37, 1.54, 1.34


C=NCC(=C\C)/C(N)=N\C → C=NC/C(=C\C)C(=N)NC ([1,3] hydrogen shift)

Start (Å)
C -1.221 2.149 2.187
N -0.207 1.505 1.782
C -0.421 0.110 1.399
C 0.105 -0.115 0.001
C -0.637 0.073 -1.097
C -2.073 0.484 -1.150
C 1.557 -0.443 -0.116
N 2.340 0.273 0.771
N 2.120 -1.308 -0.868
C 1.348 -2.212 -1.691
H -2.216 1.706 2.265
H -1.103 3.188 2.476
H 0.150 -0.504 2.095
H -1.475 -0.173 1.472
H -0.151 -0.060 -2.056
H -2.170 1.427 -1.690
H -2.661 -0.255 -1.698
H -2.514 0.614 -0.167
H 1.988 1.172 1.059
H 3.325 0.211 0.586
H 1.818 -3.194 -1.656
H 1.370 -1.886 -2.733
H 0.303 -2.317 -1.391

Saddle point (Å), 44.5 kcal/mol above the start
C -1.625 2.375 1.812
N -0.508 1.844 1.535
C -0.257 1.535 0.130
C 0.048 0.065 -0.015
C -0.830 -0.846 -0.456
C -2.232 -0.615 -0.915
C 1.378 -0.365 0.455
N 2.092 0.248 1.391
N 2.118 -1.402 0.067
C 2.168 -1.954 -1.271
H -2.378 2.607 1.053
H -1.853 2.613 2.844
H 0.621 2.107 -0.171
H -1.097 1.830 -0.505
H -0.499 -1.878 -0.462
H -2.343 -0.925 -1.955
H -2.922 -1.225 -0.330
H -2.543 0.422 -0.833
H 1.613 0.792 2.099
H 2.853 -0.787 1.037
H 1.212 -2.369 -1.592
H 2.481 -1.214 -2.013
H 2.893 -2.763 -1.276

Product (Å), 1.1 kcal/mol from the start
C -1.775 2.417 1.607
N -0.629 1.899 1.453
C -0.286 1.448 0.108
C 0.100 -0.008 0.118
C -0.746 -1.003 -0.183
C -2.187 -0.885 -0.560
C 1.481 -0.322 0.586
N 2.072 0.307 1.531
N 2.114 -1.418 0.009
C 2.215 -1.504 -1.442
H -2.488 2.537 0.787
H -2.069 2.763 2.591
H 0.577 2.034 -0.214
H -1.102 1.629 -0.599
H -0.352 -2.012 -0.128
H -2.365 -1.350 -1.532
H -2.806 -1.420 0.161
H -2.534 0.143 -0.605
H 1.444 0.997 1.938
H 3.010 -1.531 0.463
H 1.225 -1.535 -1.885
H 2.763 -0.665 -1.880
H 2.731 -2.427 -1.700

Changing bonds at start, saddle and product (Å; atoms numbered as listed): N8–H20 1.01, 1.33, 2.32; N9–H20 2.42, 1.36, 1.01


CC1NN=C2NC=C1O2 → C[C@H]1NN=C2N[C@H]2C1=O ([1,3] shift of a group)

Start (Å)
C 0.274 -2.166 0.303
C 0.645 -0.732 -0.012
N 0.267 -0.472 -1.477
N -0.055 0.934 -1.694
C -0.828 1.318 -0.740
N -0.481 2.474 0.083
C 0.286 1.627 0.976
C -0.097 0.327 0.769
O -1.383 0.389 0.113
H -0.809 -2.283 0.301
H 0.653 -2.451 1.282
H 0.704 -2.832 -0.443
H 1.717 -0.571 0.077
H -0.574 -1.018 -1.644
H -1.294 2.915 0.498
H 1.219 1.976 1.388

Saddle point (Å), 15.7 kcal/mol above the start
C 0.225 -2.148 0.319
C 0.619 -0.712 0.054
N 0.357 -0.425 -1.424
N -0.101 0.897 -1.705
C -0.651 1.467 -0.738
N -0.496 2.550 0.109
C 0.303 1.626 0.946
C -0.212 0.344 0.723
O -1.482 0.297 0.369
H -0.857 -2.253 0.252
H 0.547 -2.454 1.312
H 0.697 -2.806 -0.409
H 1.679 -0.546 0.242
H -0.369 -1.058 -1.746
H -1.377 2.831 0.518
H 1.364 1.824 0.956

Product (Å), -38.5 kcal/mol from the start
C -0.743 -1.680 -0.157
C 0.550 -0.900 0.084
N 1.130 -0.290 -1.134
N 0.207 0.696 -1.643
C 0.159 1.583 -0.733
N -0.708 2.382 -0.014
C 0.442 1.590 0.669
C 0.308 0.166 1.167
O 0.063 -0.133 2.310
H -1.498 -1.042 -0.614
H -1.126 -2.067 0.786
H -0.555 -2.517 -0.827
H 1.308 -1.570 0.494
H 1.199 -0.996 -1.855
H -1.634 1.974 0.079
H 1.143 2.239 1.170

Changing bonds at start, saddle and product (Å; atoms numbered as listed): C5–O9 1.38, 1.81, 3.50; C5–C7 2.07, 1.94, 1.43